Computed reactions and barriers (gas phase, electronic energies; relative to separate molecules; ±0.8 kcal/mol)

C=CCC1=CC(=O)[NH:2]C1=[O:1].[CH2:3]=[PH:4]>>C=CCC1=CC(=O)[N:2]=C1[O:1][PH:4][CH3:3]
broken N2-H5; formed O1-P4, H5-C3
Ea = 24.8 kcal/mol; energy change -13.8 kcal/mol

C=[PH:3].O=C1C=C(C[CH:1]=[CH2:2])C(=O)N1>>C=[P:3][CH:1](CC1=CC(=O)NC1=O)[CH3:2]
broken P3-H4; formed C1-P3, C2-H4
Ea = 31.9 kcal/mol; energy change -28.1 kcal/mol

C=CCC1=CC(=O)[NH:2]C1=[O:1].[CH2:3]=[PH:4]>>C=CCC1=CC(=O)[N:2]=C1[O:1][CH2:3][PH2:4]
broken N2-H5; formed O1-C3, H5-P4
Ea = 37.2 kcal/mol; energy change 6.3 kcal/mol

C=CC[C:2]1=CC(=[O:1])NC1=O.[CH2:3]=[PH:4]>>C=CC[C:2]12C=C(NC1=O)[O:1][PH:4][CH2:3]2
formed O1-P4, C2-C3
Ea = 41.3 kcal/mol; energy change 22.3 kcal/mol

C=CC[C:2]1=CC(=[O:1])NC1=O.[CH2:3]=[PH:4]>>C=CC[C:2]12C=C(NC1=O)[O:1][CH2:3][PH:4]2
formed O1-C3, C2-P4
Ea = 46.7 kcal/mol; energy change 37.3 kcal/mol

C=CCC1=[CH:2]C(=O)NC1=[O:1].[CH2:3]=[PH:4]>>C=CCC1=C2NC(=O)[CH:2]1[PH:4][CH2:3][O:1]2
formed O1-C3, C2-P4
Ea = 48.2 kcal/mol; energy change 36.9 kcal/mol